Calculated reactions, lowest barriers found (gas phase, no zero-point energy; reactants and products apart; from a machine-learned potential)

product, barrier, reaction energy (kJ/mol)

**CCC(N)(O)PNO**
CCC(=O)PNO.N	160 ± 2	+37 ± 2  (loss of ammonia)
CCC(N)(O)P=N.O	214 ± 2	-103 ± 2  (loss of water)
CCC(=N)PNO.O	227 ± 2	+54 ± 2  (loss of water)
CCC(N)(O)NPO	228 ± 9	-251 ± 2
CC.N=C(O)PNO	406 ± 2	+49 ± 2  (loss of ethane)


**C=C(ON)C1=C(C)CP1**
C=C(C)C(=P)C(=C)ON	113 ± 3	+28 ± 3  (ring opening)
C=C1CP/C1=C(/C)ON	175 ± 3	+17 ± 3  ([1,5] hydrogen shift)
C/C(ON)=C1\P2CC12C	254 ± 4	+41 ± 3
C=C(ON)C1=PCC1C	258 ± 3	-5 ± 3


**C=C(C)C(F)(CC)CO**
C=O.CCC(F)=C(C)C	192 ± 3	+81 ± 3  (loss of formaldehyde)
C=C(C)/C(=C\C)CO.F	255 ± 3	+64 ± 3  (loss of hydrogen fluoride)
C=C.CC(C)=C(F)CO	268 ± 3	+118 ± 3  (loss of ethylene)
CCC1(F)COC1(C)C	276 ± 3	+15 ± 3
C=C(C)C(O)(CC)CF	305 ± 3	+9 ± 3
CC[C@@]1(F)COC[C@@H]1C	313 ± 3	-36 ± 3


**C=C=CNCO.N/N=C(/N)O**
C=C/C=N/CO.N/C([O-])=N/[NH3+]	51 ± 3	-41 ± 3


**C[C@]1(C#CF)C[C@@]1(C)S**
CC(=S)CC(C)=C=CF	90 ± 3	-110 ± 3
CC(=S)C(C)(C)C#CF	253 ± 3	-42 ± 3


**C=CC(=C/S)/C(O)=C(/C)N**
C=C/C(C=S)=C(\O)C(C)N	104 ± 3	-12 ± 3  ([1,5] hydrogen shift)
C=C/C(CS)=C(\O)C(C)=N	181 ± 3	-24 ± 3  ([1,5] hydrogen shift)
C=CC(=C=C(C)N)C=S.O	184 ± 3	+121 ± 3  (loss of water)
C/C=C(C=[SH+])\C(O)=C(\C)[NH-]	216 ± 9	+164 ± 9  ([1,6] hydrogen shift)